Easiest reactions found, calculated (electronic energies, gas phase; products apart; closed-shell steps only)

Reactions of CCCC(=S)OCCN

| product | barrier (kcal/mol) | reaction energy (kcal/mol) |
|---|---|---|
| CCCC(=O)SCCN | 49.7 ± 0.6 | -13.5 ± 0.6 |
| CC/C=C(\S)OCCN | 65.8 ± 0.6 | +16.2 ± 0.6 |
| C=CN.CCCC(O)=S | 68.4 ± 0.7 | +10.1 ± 0.6 |
| CCCC=S.NCC=O | 79.1 ± 0.7 | +22.4 ± 0.6 |
| CCC=C=S.NCCO | 81.2 ± 0.6 | +32.4 ± 0.6 |
| C=CC.CCN.O=C=S | 81.7 ± 0.6 | +6.4 ± 0.6 |
| C=N.CCCC(=S)OC | 116.9 ± 0.6 | +23.1 ± 0.6 |

Reactions of C=C1[SiH2]NOC=NC1(N)CC

| product | barrier (kcal/mol) | reaction energy (kcal/mol) |
|---|---|---|
| C=C1[Si@H](N)N(C=O)[C@@]1(N)CC | 46.0 ± 0.9 | -81.3 ± 0.8 |

Reactions of O[C@H]1C[C@H]2NNC=C12

| product | barrier (kcal/mol) | reaction energy (kcal/mol) |
|---|---|---|
| O[C@H]1C[C@H]2[NH2+][N-]C=C12 | 55.1 ± 0.6 | +23.8 ± 0.6 |
| O=CCC1C=CNN1 | 67.3 ± 2.1 | -26.8 ± 0.6 |
| CC1NNC=C1C=O | 75.0 ± 0.6 | -31.6 ± 0.6 |

Reactions of CC=C=NC(=S)C=O

| product | barrier (kcal/mol) | reaction energy (kcal/mol) |
|---|---|---|
| C/C=C1\N=C(C=O)S1 | 19.7 ± 0.6 | -9.8 ± 0.6 |
| C=CC1=NC1(S)C=O | 43.6 ± 0.7 | +7.9 ± 0.6 |

Reactions of CC(C#CCC=S)C(=O)Cl

| product | barrier (kcal/mol) | reaction energy (kcal/mol) |
|---|---|---|
| CC(C(=O)Cl)c1cccs1 | 35.5 ± 0.7 | -53.0 ± 0.7 |
| CC(C(=O)Cl)C1=C=CCS1 | 43.8 ± 0.7 | +18.6 ± 0.7 |
| C=C=C(C=S)C(C)C(=O)Cl | 51.5 ± 2.1 | -8.0 ± 0.7 |
| CC(Cl)C#CCC=S.[C-]#[O+] | 72.6 ± 0.7 | +10.6 ± 0.7 |
| C/C(C#CCC=S)=C(\O)Cl | 74.0 ± 0.7 | +12.5 ± 0.7 |
| CC1=C=C(CC=S)OC1Cl | 75.1 ± 0.7 | +41.1 ± 0.7 |

Reactions of C=CN1[C@H](P)[C@]1(Cl)OC#CC

| product | barrier (kcal/mol) | reaction energy (kcal/mol) |
|---|---|---|
| CC#COC(Cl)(C=P)/N=C/C | 27.8 ± 0.8 | -19.9 ± 0.8 |
| C=C/N=C(\Cl)C(P)C(C)=C=O | 35.9 ± 0.8 | -61.0 ± 0.8 |
| C=C/[N+]([CH-]P)=C(/Cl)OC#CC | 42.6 ± 0.8 | +26.8 ± 0.8 |
| CC#CO/C(Cl)=C(P)/N=C\C | 48.5 ± 0.8 | -15.9 ± 0.8 |
| C=CNC(Cl)(C=P)OC#CC | 50.1 ± 0.8 | -16.2 ± 0.8 |

Reactions of C=C(C)C(NN)OC

| product | barrier (kcal/mol) | reaction energy (kcal/mol) |
|---|---|---|
| C=O.CC(C)=CNN | 50.8 ± 0.6 | +11.8 ± 0.6 |
| C=C(C)[C-](N[NH3+])OC | 67.8 ± 0.6 | +66.0 ± 0.6 |
| C=C(C)N.COC=N | 75.1 ± 0.6 | -17.1 ± 0.6 |
| C=C(C)C(O)NNC | 78.6 ± 0.6 | -5.8 ± 0.6 |
| COC1NNC1(C)C | 90.8 ± 0.6 | +2.1 ± 0.6 |

Reactions of N=C1O[C@]2(N)C[C@@H](N)[Si@H]12

| product | barrier (kcal/mol) | reaction energy (kcal/mol) |
|---|---|---|
| N=C(O)[Si@@H]1C(=N)C[C@H]1N | 19.0 ± 0.6 | -10.5 ± 0.6 |